Calculated reactions, lowest barriers found (gas phase, no zero-point energy; reactants and products apart; machine-learned potential, ±0.03 eV)

{
 "reactant": "C/N=C/C(F)(F)F.S",
 "reactions_ev": [
  {
   "product": "CNC(S)C(F)(F)F",
   "barrier": 1.44,
   "reaction_energy": -0.76,
   "type": "addition"
  },
  {
   "product": "C/N=C(\\S)C(F)(F)F.[H][H]",
   "barrier": 3.64,
   "reaction_energy": 0.51
  }
 ]
}


{
 "reactant": "C/N=C/c1ccc(N)cc1.S",
 "reactions_ev": [
  {
   "product": "CNC(S)c1ccc(N)cc1",
   "barrier": 1.04,
   "reaction_energy": -0.42,
   "type": "addition"
  },
  {
   "product": "C/N=C/C1=CC=C(N)C(S)C1",
   "barrier": 2.35,
   "reaction_energy": 0.31,
   "type": "addition"
  },
  {
   "product": "C/N=C/[C@]1(S)C=C[C@H](N)C=C1",
   "barrier": 2.55,
   "reaction_energy": 1.06,
   "type": "addition"
  }
 ]
}